Isomers, calculated energies in eV (electronic energies, gas phase; best shapes found; from a machine-learned potential)

C=C1CC[C@@H](C(C)=O)[C@H]1CC  0.00
C=C(C)C(CC)C(=C)C(C)=O  0.56 ± 0.02
C=C1CO[C@@H](C)C(=C)[C@H]1CC  0.90 ± 0.02

---

CC#C[C@@]1(C)NCC[C@H]1CC  0.00
CC[C@@H]1CCN/C1=C1/C[C@H]1C  0.13 ± 0.03
CC=C=C(C)NCC/C=C\C  0.74 ± 0.03

---

OB(O)c1ncccn1  0.00
OB1OC2C=CN=C1N2  3.18 ± 0.03
O[B-]1=C2N=CC(C=[NH+]2)O1  3.86 ± 0.03

---

C=C1C[C@@]2(CCNS2)[C@H]1C  0.00
C#CCC1(CC)CCNS1  0.39 ± 0.03
C=NS[C@@]1(C)CC(=C)[C@@H]1C  0.47 ± 0.03

---

CC1(C)C=CCC(=O)N1  0.00
CC1(C)C=CCC(O)=N1  0.38 ± 0.03
C/C=C\C(C)(C)N=C=O  0.71 ± 0.03
C[C@@]12C[C@@H]1CCC(O)=N2  0.80 ± 0.03
CC1(C)C2CC=C(O)N21  1.65 ± 0.03
CC1(C)[C@@H]2C=C[C@H](O)N21  1.96 ± 0.03

---

C[C@@]12C[C@]1(F)COC2=O  0.00
C=[O+][C-]1OCC(F)=C1C  3.12 ± 0.09
CC1=C2OCC1(F)CO2  4.35 ± 0.09